Computed reactions and barriers (gas phase, electronic energies; products apart)

reactant: C=[C:1]=C(C#N)N=[CH2:2]
product: C=[CH:1][C-](C#N)[N+]#[CH:2]
bonds: broken C2-H3; formed C1-H3
barrier: 207 ± 2 kJ/mol
reaction energy: 40 ± 2 kJ/mol

reactant: C=C=[C:1](C#[N:2])[N:3]=[CH2:4]
product: C=C=[C:1]=C=[NH:2].[N:3]#[CH:4]
bonds: broken C1-N3, C4-H5; formed N2-H5
barrier: 264 ± 2 kJ/mol
reaction energy: 131 ± 2 kJ/mol

reactant: C=C=C(C#[N:1])N=[CH2:2]
product: C=C=C1[C][NH:1][CH:2]=N1
bonds: broken C2-H3; formed N1-C2, N1-H3
barrier: 307 ± 2 kJ/mol
reaction energy: 90 ± 2 kJ/mol

reactant: C=NC(=C=[CH2:1])C#[N:2]
product: C=NC(=C=[NH:2])C#[CH:1]
bonds: broken C1-H3; formed N2-H3
barrier: 326 ± 2 kJ/mol
reaction energy: 103 ± 2 kJ/mol

reactant: O=NC#[C:3][CH2:2][CH:1]=O
product: O=[CH:1][C:3](C#[N+][O-])=[CH2:2]
bonds: broken C1-C2; formed C1-C3
barrier: 172 ± 2 kJ/mol
reaction energy: -141 ± 2 kJ/mol

reactant: O=C[CH2:1]C#CN=[O:2]
product: O=C[CH:1]=C=C=N[OH:2]
bonds: broken C1-H3; formed O2-H3
barrier: 224 ± 2 kJ/mol
reaction energy: -61 ± 2 kJ/mol

reactant: O=N[C:4]#C[CH2:3][CH:2]=[O:1]
product: O=N[C:4]1=C=[CH:3][CH2:2][O:1]1
bonds: broken C3-H5; formed O1-C4, C2-H5
barrier: 232 ± 2 kJ/mol
reaction energy: 119 ± 9 kJ/mol

reactant: O=NC#C[CH2:2]C=[O:1]
product: O=NC#C/[CH:2]=C/[OH:1]
bonds: broken C2-H3; formed O1-H3
barrier: 254 ± 2 kJ/mol
reaction energy: 3 ± 2 kJ/mol

reactant: O=[CH:1][CH2:2]C#CN=[O:3]
product: O=[CH:1][O:3]N=C=C=[CH2:2]
bonds: broken C1-C2; formed C1-O3
barrier: 262 ± 2 kJ/mol
reaction energy: -73 ± 2 kJ/mol

reactant: O=CC[C:1]#C[N:2]=[O:3]
product: O=CC[C:1](C#[N:2])=[O:3]
bonds: broken N2-O3; formed C1-O3
barrier: 277 ± 2 kJ/mol
reaction energy: -358 ± 2 kJ/mol